Isomers by computed energy, kJ/mol (gas phase, no zero-point energy; best shapes found; machine-learned potential, ±3 kJ/mol)

CNN[C@H]1CCC[C@@H]1C(F)F < CCCC(/C=N/NC)C(F)F < CCCC(/C=N\NC)C(F)F < CCC/C(=C/NNC)C(F)F
0, 24, 27, 68

CP(C)CCOS(C)(=O)=O < C=S(=O)(O)OCCP(C)C < CP(C)CC1OS1(C)(=O)O
0, 204, 244